Computed reactions and their energies (electronic energies, gas phase; reactants and products apart; closed-shell steps only; from a machine-learned potential, ±3 kJ/mol)

Reactant: NC(N)(O)/C(Br)=C\F
Product: N.NC(=O)/C(Br)=C\F
Reaction energy: -21 kJ/mol

Reactant: NC(N)(O)/C(Br)=C\F
Product: F/C=C/Br.NC(N)=O
Reaction energy: -41 kJ/mol

Reactant: NC(N)(O)/C(Br)=C\F
Product: N=C(N)/C(Br)=C\F.O
Reaction energy: 19 kJ/mol

Reactant: NC(N)(O)/C(Br)=C\F
Product: N.N=C(O)/C(Br)=C\F
Reaction energy: 30 kJ/mol

Reactant: NC(N)(O)/C(Br)=C\F
Product: NC(N)(O)/C(F)=C\Br
Reaction energy: 2 kJ/mol

Reactant: C=CC(C)(Cl)O/C=N\C
Product: C/N=C\Cl.C=CC(C)=O
Reaction energy: 24 kJ/mol

Reactant: CCC1(O)ON=C1C
Product: CC/C(O)=C(/C)N=O
Reaction energy: 14 kJ/mol

Reactant: CCC1(O)ON=C1C
Product: CCC(=O)/C(C)=N\O
Reaction energy: -52 kJ/mol

Reactant: CCC1(O)ON=C1C
Product: CCC(=O)C(C)N=O
Reaction energy: 13 kJ/mol

Reactant: CCC1(O)ON=C1C
Product: C=C.CC1=C(O)ON1
Reaction energy: 203 kJ/mol

Reactant: BC(C=C)/C=C(\N)Br
Product: [BH2-]=C(C=C)CC(=[NH2+])Br
Reaction energy: 84 kJ/mol

Reactant: C/C=C/[C@]1(N(C)O)C[C@@H]2C[C@@H]21
Product: C=N[C@@]1(/C=C/C)C[C@@H]2C[C@@H]21.O
Reaction energy: -82 kJ/mol

Reactant: C/C=C/[C@]1(N(C)O)C[C@@H]2C[C@@H]21
Product: C=CC/C=C(\C=C\C)N(C)O
Reaction energy: -51 kJ/mol

Reactant: C/C=C/[C@]1(N(C)O)C[C@@H]2C[C@@H]21
Product: C=C/C=C(/CC1CC1)N(C)O
Reaction energy: -23 kJ/mol

Reactant: C/C=C/[C@]1(N(C)O)C[C@@H]2C[C@@H]21
Product: C/C=C/[C@]1(N(C)O)C=C[C@@H]1C
Reaction energy: -23 kJ/mol

Reactant: CB1NCC1C.FC1O[SiH2]1
Product: CC1C[NH+]2[SiH2]C(F)O[B-]12C
Reaction energy: -192 kJ/mol

Reactant: CB1NCC1C.FC1O[SiH2]1
Product: CB1NC[C@H](C)[SiH2][C@H](F)O1
Reaction energy: -282 kJ/mol

Reactant: C/C=C/N=C/C.N=C1CNSS1
Product: C[C@H]1/N=C/[C@H](C)C(=N)CNSS1
Reaction energy: -94 kJ/mol

Reactant: C=C(CCN)OC(C)C
Product: C=CC.CC(=O)CCN
Reaction energy: 26 kJ/mol

Reactant: C=C(CCN)OC(C)C
Product: C=C(O)CCN.C=CC
Reaction energy: 78 kJ/mol

Reactant: C=C(CCN)OC(C)C
Product: C=CC(=C)OC(C)C.N
Reaction energy: 55 kJ/mol

Reactant: C=C(CCN)OC(C)C
Product: CC(C)OC1CCNC1
Reaction energy: -18 kJ/mol